[R]C(C)=O with hydrogen sulfide (addition): computed barriers against R (gas phase, no zero-point energy; relative to separate molecules; lowest routes found; from a machine-learned potential)

R = propynyl: CC#CC(C)=O.S → CC#CC(C)(O)S

R,barrier / eV,reaction energy / eV
dimethylamino,1.07 ± 0.02,0.34 ± 0.02
amino,1.33 ± 0.02,0.23 ± 0.02
formyl,1.38 ± 0.02,-0.59 ± 0.02
vinyl,1.55 ± 0.02,-0.29 ± 0.02
tert-butyl,1.56 ± 0.02,-0.29 ± 0.02
H,1.57 ± 0.01,-0.51 ± 0.01
ethyl,1.63 ± 0.02,-0.34 ± 0.02
methyl,1.63 ± 0.02,-0.37 ± 0.02
propynyl,1.66 ± 0.02,-0.31 ± 0.02
nitro,1.71 ± 0.02,-0.51 ± 0.02
trifluoromethoxy,1.90 ± 0.03,0.11 ± 0.03
bromo,1.93 ± 0.02,-0.05 ± 0.02